Computed reactions, easiest found (electronic energies, gas phase; reactants and products apart; closed-shell steps only; from a machine-learned potential)

C=C(C)C(O)=C=N
→ CC(C)=C(O)C#N: energy change -1.39 ± 0.02 eV, Ea = 1.46 ± 0.03 eV  ([1,5] hydrogen shift)
→ CC1=C(O)[C]NC1: energy change -0.05 ± 0.02 eV, Ea = 1.49 ± 0.02 eV  (ring closure (ring of 5))
→ CC(C)=C([O-])C#[NH+]: energy change +0.75 ± 0.02 eV, Ea = 1.93 ± 0.02 eV  ([1,4] hydrogen shift)
→ C=C(C)C(=O)C=N: energy change -0.93 ± 0.02 eV, Ea = 1.98 ± 0.02 eV  ([1,3] hydrogen shift)
→ C=C(C)C1(O)C=N1: energy change +0.37 ± 0.02 eV, Ea = 2.57 ± 0.02 eV
→ CC1CC(=N)C1=O: energy change -0.83 ± 0.02 eV, Ea = 3.57 ± 0.09 eV
CCCCC(=O)CN
→ CCCC/C(O)=C\N: energy change +0.50 ± 0.02 eV, Ea = 2.94 ± 0.02 eV  ([1,3] hydrogen shift)
→ CCC/C=C(/O)CN: energy change +0.50 ± 0.02 eV, Ea = 3.09 ± 0.02 eV  ([1,3] hydrogen shift)
→ C=N.CCCC.[C-]#[O+]: energy change +1.20 ± 0.03 eV, Ea = 3.85 ± 0.03 eV
C/N=C/C(C)(Cl)N=O
→ C[N+]#CC(C)(Cl)N[O-]: energy change +1.66 ± 0.09 eV, Ea = 2.34 ± 0.03 eV  ([1,3] hydrogen shift)
→ C=N[C@@H]1N(O)[C@@]1(C)Cl: energy change +0.40 ± 0.02 eV, Ea = 2.41 ± 0.03 eV
→ C=C(/C=N/C)N=O.Cl: energy change +0.68 ± 0.02 eV, Ea = 2.57 ± 0.09 eV  (loss of hydrogen chloride)
→ C/N=C/C(CCl)N=O: energy change +0.11 ± 0.02 eV, Ea = 3.50 ± 0.03 eV
NC1(P)ONCN1O
→ C=[NH+][O-].N/C(P)=N\O: energy change +0.67 ± 0.02 eV, Ea = 1.58 ± 0.02 eV  (retro-[3+2] cycloaddition)
→ N=C(P)N(O)CNO: energy change +0.26 ± 0.02 eV, Ea = 1.78 ± 0.02 eV
→ NC(=P)N(O)CNO: energy change +0.17 ± 0.02 eV, Ea = 2.15 ± 0.02 eV
→ NC1=NCNO1.OP: energy change -1.80 ± 0.02 eV, Ea = 2.48 ± 0.03 eV
→ C=[NH+][O-].N/C(P)=N/O: energy change +0.80 ± 0.03 eV, Ea = 2.52 ± 0.03 eV  (retro-[3+2] cycloaddition)
→ NC(=O)P.NCN=O: energy change -0.96 ± 0.02 eV, Ea = 2.53 ± 0.09 eV
→ NC1(P)N=CNO1.O: energy change -1.35 ± 0.02 eV, Ea = 2.71 ± 0.02 eV  (loss of water)
CCC(=O)C=O.SNC1=CCC1
→ CCC(=O)[C@@H](O)[C@@H]1CC=C1NS: energy change -0.88 ± 0.04 eV, Ea = 0.66 ± 0.04 eV  (addition)
→ C/C=C(/C=O)OC1(NS)CCC1: energy change -0.59 ± 0.04 eV, Ea = 1.25 ± 0.04 eV  (addition)
→ CCC(=O)[C@@H](O)[C@@]1(NS)C=CC1: energy change -0.72 ± 0.04 eV, Ea = 1.28 ± 0.04 eV  (addition)
→ CC[C@@](O)(C=O)[C@]1(NS)C=CC1: energy change -0.45 ± 0.04 eV, Ea = 1.50 ± 0.04 eV  (addition)
CC1=C(SC#N)C(C)(O)C1=O
→ C=C1[C@@]2(O)[C@@](C)(O)[C@@]12SC#N: energy change +1.94 ± 0.03 eV, Ea = 3.06 ± 0.03 eV
→ C[C@@H]1C(=O)[C@@]2(C)O[C@@]12SC#N: energy change +0.84 ± 0.03 eV, Ea = 3.28 ± 0.03 eV
→ CC(=O)/C(SC#N)=C(/C)C=O: energy change -0.21 ± 0.03 eV, Ea = 3.38 ± 0.03 eV
→ C=C1C(=O)C(C)=C1SC#N.O: energy change +0.71 ± 0.03 eV, Ea = 3.55 ± 0.03 eV  (loss of water)
→ CC(=O)C(SC#N)C(C)=C=O: energy change -0.13 ± 0.03 eV, Ea = 3.73 ± 0.09 eV
→ CC1=C(OC#N)C(C)(O)C1=S: energy change +0.97 ± 0.03 eV, Ea = 3.79 ± 0.03 eV  ([1,5] shift of a group)
CC(C)(C)C1C=CNC=C1
→ CC(C)(C)[C-]1C=C[NH2+]C=C1: energy change +2.15 ± 0.03 eV, Ea = 2.59 ± 0.03 eV  (hydrogen shift)
→ CC(C)(C)[C@@H]1[C@@H]2C=NC[C@@H]21: energy change +0.71 ± 0.03 eV, Ea = 3.10 ± 0.03 eV
CC[C@@](C)(/C=N/C)[C@@H](C)O
→ CC/C(C)=C/NC.CC=O: energy change +0.82 ± 0.03 eV, Ea = 1.47 ± 0.03 eV  (loss of acetaldehyde)
→ C=CO.CC/C(C)=C\NC: energy change +1.22 ± 0.03 eV, Ea = 2.77 ± 0.03 eV
→ C=CC(C)(/C=N/C)CC.O: energy change +0.69 ± 0.03 eV, Ea = 3.03 ± 0.03 eV  (loss of water)
→ C.CCC(C)(C=O)/C=N/C: energy change +0.52 ± 0.03 eV, Ea = 3.85 ± 0.03 eV  (loss of methane)
→ CC=O.CCC(C)/C=N/C: energy change +0.63 ± 0.03 eV, Ea = 3.89 ± 0.03 eV  (loss of acetaldehyde)